Hydrogen transfer between molecules, calculated barrier (gas phase, electronic energies; relative to separate molecules; machine-learned potential, ±0.03 eV)

(barrier; eV)
Br.Nc1ccc[nH]1 → [Br-].[NH2+]=C1C=CCN1: 0.15
C[C@@]1(N)N[C@@H]1F.S=C1NO1 → C[C@@]1(N)[NH2+][C@@H]1F.[S-]C1=NO1: 0.23
Br.C=Cc1ccc[nH]1 → C=CC1=[NH+]CC=C1.[Br-]: 0.54
Br.NCc1ccc[nH]1 → NCC1=[NH+]CC=C1.[Br-]: 0.58
C=C1NCC1=S.CCSC(O)F → CC1=[NH+]CC1=S.CCSC([O-])F: 0.86
CCc1ccc[nH]1.c1c[nH]cn1 → CCC1=[NH+]CC=C1.c1c[n-]cn1: 1.68